[1,6] hydrogen shift, calculated (gas phase, electronic energies; closed-shell steps only; machine-learned potential)

barrier, reaction energy in kcal/mol
- C#CCC(CF)C(=O)[O-] → [C-]#CCC(CF)C(=O)O: 34 ± 1, +23 ± 1
- CSCC(OC(C)=O)C(=O)[O-] → C=C([O-])OC(CSC)C(=O)O: 24 ± 1, +15 ± 1
- CC(=O)CC(C)C(=O)[O-] → C=C([O-])CC(C)C(=O)O: 18 ± 1, +15 ± 1
- C=C1NC(SN)C1=O → CC1=C([O-])C([S+]=N)N1: 55 ± 1, +34 ± 2
- C=C(C)CCC(=O)[O-] → [CH-]=C(C)CCC(=O)O: 60 ± 1, +50 ± 1
- CC(=O)NC(C)C(=O)[O-] → C=C([O-])NC(C)C(=O)O: 35 ± 1, +32 ± 1